[1,6] hydrogen shift, calculated barrier and reaction energy (electronic energies, gas phase; closed-shell steps only)

(barrier, reaction energy; kcal/mol)
C=CC1=C(N=C)SNC1>>[CH]/N=C1\SNC\C1=C\C  45.3 ± 0.6  30.5 ± 0.6
CC(=O)CCO[O-]>>C=C([O-])CCOO  3.5 ± 0.3  -7.9 ± 0.3
C=NC#CPC>>C=[PH]=C=C=NC  65.4 ± 0.4  28.3 ± 0.4
CC(=O)OCO[O-]>>C=C([O-])OCOO  9.7 ± 0.3  -6.5 ± 0.3
C=C1CN(C)CC1=C=NC>>C=N[C]C1=C(C)CN(C)C1  57.3 ± 0.8  17.4 ± 0.7
CC(/C=N\SN)=C\Cl>>C/C(=C/N=S=N)CCl  32.5 ± 0.6  10.0 ± 0.6